Isomers, calculated energies in kJ/mol (electronic energies, gas phase; best shapes found)

N#CCC(=O)CC(=O)OO  0
N#CC/C(O)=C\C(=O)OO  18 ± 3
O=C1C=C=NC(O)(OO)C1  221 ± 3

O=C1CCCC1Cl  0
C=CC(C)C(=O)Cl  42 ± 2
O=C(Cl)C1CCC1  53 ± 2
O=CC1(Cl)CCC1  99 ± 2
OC(Cl)=C1CCC1  141 ± 2

CC1(F)CNC/C1=C(\Cl)C#N  0
C[C@@]1(F)CN2C[C@]21[C@@H](Cl)C#N  131 ± 3
N=C=C(Cl)[C@@]12CNC[C@]1(F)C2  157 ± 3
C[C@@]1(F)CN2C[C@]21C(Cl)=C=N  232 ± 3

C#CCC(=O)CN[N+](=O)[O-]  0
C#CCC(=O)C/N=[N+](\[O-])O  39 ± 3
C#CCC(=O)CO[N+](=N)[O-]  70 ± 3

C=C/C(=C/C)C(=C)CC  0
C=C/C(=C\C)C(=C)CC  3 ± 2
C=CC(C)=C=C(C)CC  35 ± 2
C=C1/C(=C(\C)CC)C1C  102 ± 2
C=C(CC)C1=C(C)C1C  103 ± 2
CC1=C(C2(C)CC2)C1C  145 ± 2

C=C(OC)/C(N)=N/C  0
CN=C=C(CN)OC  101 ± 2
CNC1=C(OC)CN1  120 ± 2